Computed barriers and reaction energies (electronic energies, gas phase; products apart; ±0.7 kcal/mol)

C/C([SH:1])=[C:2](\C)[SiH2][SiH2]C(C)Cl>>CC(=[S:1])[C@@H:2](C)[SiH2][SiH2][C@@H](C)Cl
broken S1-H3; formed C2-H3
barrier 46.8 kcal/mol   energy change -3.1 kcal/mol

C/C([SiH2][SiH2]C(C)Cl)=[C:2](\[CH3:1])[SH:3]>>CC([SiH2][SiH2]C(C)Cl)=[C:2]=[S:3].[CH4:1]
broken C1-C2, S3-H4; formed C1-H4
barrier 96.3 kcal/mol   energy change 16.8 kcal/mol